Easiest reactions found, calculated (electronic energies, gas phase; products apart, ions in contact; closed-shell steps only)

reactant: C1=CN(c2ccncc2)CC1
product: C1=[N+](c2ccncc2)[CH-]CC1
barrier: 270 ± 3 kJ/mol
reaction energy: 151 ± 3 kJ/mol

reactant: CP(C)N1C=CCC1
product: C1=NCCC1.C=PC
barrier: 241 ± 2 kJ/mol
reaction energy: 128 ± 2 kJ/mol

reactant: CP(C)N1C=CCC1
product: CP(C)N1[C]CCC1
barrier: 259 ± 2 kJ/mol
reaction energy: 122 ± 2 kJ/mol

reactant: CP(C)N1C=CCC1
product: CP(C)/N=C/C1CC1
barrier: 284 ± 9 kJ/mol
reaction energy: 60 ± 2 kJ/mol

reactant: CP(C)N1C=CCC1
product: C=CC/C=N/P(C)C
barrier: 309 ± 2 kJ/mol
reaction energy: 49 ± 2 kJ/mol

reactant: C=CC([O-])(C=C)C(F)F
product: [CH-]=CC(O)(C=C)C(F)F
barrier: 90 ± 3 kJ/mol
reaction energy: 86 ± 3 kJ/mol

reactant: C=CC([O-])(C=C)C(F)F
product: C=CC(O)(C=C)[C-](F)F
barrier: 160 ± 3 kJ/mol
reaction energy: 108 ± 3 kJ/mol

reactant: C=CC([O-])(C=C)C(F)F
product: C=[C-]C(O)(C=C)C(F)F
barrier: 162 ± 3 kJ/mol
reaction energy: 104 ± 3 kJ/mol

reactant: C=CC([O-])(C=C)C(F)F
product: C#C.[CH2-]/C=C(\O)C(F)F
barrier: 223 ± 3 kJ/mol
reaction energy: 194 ± 3 kJ/mol

reactant: C=CC([O-])(C=C)C(F)F
product: C#C.C/C=C(\[O-])C(F)F
barrier: 231 ± 3 kJ/mol
reaction energy: 50 ± 3 kJ/mol

reactant: C=CC([O-])(C=C)C(F)F
product: [O-][C@]1(C(F)F)[C@@H]2CC[C@@H]21
barrier: 249 ± 3 kJ/mol
reaction energy: 50 ± 3 kJ/mol

reactant: C=CC([O-])(C=C)c1ccc(C)cc1
product: C=CC(O)(C=C)c1[c-]cc(C)cc1
barrier: 83 ± 2 kJ/mol
reaction energy: 78 ± 2 kJ/mol

reactant: C=CC([O-])(C=C)c1ccc(C)cc1
product: C=[C-]C(O)(C=C)c1ccc(C)cc1
barrier: 161 ± 2 kJ/mol
reaction energy: 99 ± 2 kJ/mol

reactant: C=CC([O-])(C=C)c1ccc(C)cc1
product: C=CC1(c2ccc(C)cc2)[CH-]CO1
barrier: 233 ± 3 kJ/mol
reaction energy: 177 ± 2 kJ/mol

reactant: C=CC([O-])(O)C=C
product: [CH-]=CC(O)(O)C=C
barrier: 106 ± 1 kJ/mol
reaction energy: 99 ± 1 kJ/mol

reactant: C=CC([O-])(O)C=C
product: C=[C-]C(O)(O)C=C
barrier: 175 ± 1 kJ/mol
reaction energy: 107 ± 1 kJ/mol

reactant: C=CC([O-])(O)C=C
product: C=CC1(O)[CH-]CO1
barrier: 240 ± 2 kJ/mol
reaction energy: 191 ± 1 kJ/mol

reactant: C=CC([O-])(C=C)NC(C)=O
product: C=CC(=O)C=C.CC(=N)[O-]
barrier: 29 ± 3 kJ/mol
reaction energy: -5 ± 3 kJ/mol

reactant: C=CC([O-])(C=C)NC(C)=O
product: C=CC(O)(C=C)/N=C(/C)[O-]
barrier: 87 ± 3 kJ/mol
reaction energy: -33 ± 3 kJ/mol

reactant: C=CC([O-])(C=C)NC(C)=O
product: C=CC(=N)C=C.CC(=O)[O-]
barrier: 140 ± 3 kJ/mol
reaction energy: -49 ± 3 kJ/mol

reactant: C=CC([O-])(C=C)NC(C)=O
product: C=[C-]C(O)(C=C)NC(C)=O
barrier: 186 ± 3 kJ/mol
reaction energy: 130 ± 3 kJ/mol

reactant: C=CC([O-])(C=C)C1CC1
product: [CH-]=CC(O)(C=C)C1CC1
barrier: 88 ± 2 kJ/mol
reaction energy: 84 ± 2 kJ/mol

reactant: C=CC([O-])(C=C)C1CC1
product: C=[C-]C(O)(C=C)C1CC1
barrier: 162 ± 2 kJ/mol
reaction energy: 97 ± 2 kJ/mol

reactant: C=CC([O-])(C=C)C1CC1
product: C=CC(O)(C=C)[C-]1CC1
barrier: 178 ± 2 kJ/mol
reaction energy: 123 ± 2 kJ/mol

reactant: C=CC([O-])(C=C)C1CC1
product: C=CC1(C=C)[CH-]CCO1
barrier: 253 ± 3 kJ/mol
reaction energy: 74 ± 2 kJ/mol

reactant: C=CC([O-])(C#N)C=C
product: C=CC(=O)C=C.[C-]#N
barrier: 25 ± 2 kJ/mol
reaction energy: 7 ± 2 kJ/mol

reactant: C=CC([O-])(C#N)C=C
product: [CH-]=CC(O)(C#N)C=C
barrier: 95 ± 2 kJ/mol
reaction energy: 94 ± 2 kJ/mol

reactant: C=CC([O-])(C#N)C=C
product: C=[C-]C(O)(C#N)C=C
barrier: 163 ± 2 kJ/mol
reaction energy: 105 ± 2 kJ/mol

reactant: C=CC([O-])(C#N)C=C
product: C#C.C/C=C(\[O-])C#N
barrier: 213 ± 2 kJ/mol
reaction energy: 32 ± 2 kJ/mol